Calculated start, saddle point and product (electronic energies, gas phase; from a machine-learned potential, ±3 kJ/mol)

C#CC/C(SN(C)O)=C(/C)F → C#CCC(=S)C(C)F.C=NO

Start (Å)
C 1.986 2.504 2.148
C 1.032 1.842 1.825
C -0.116 1.026 1.429
C 0.291 -0.115 0.523
S 0.881 0.262 -1.096
N -0.505 0.709 -1.993
C -1.606 -0.241 -1.926
O -1.060 1.958 -1.527
C 0.293 -1.385 0.944
C 0.642 -2.640 0.237
F -0.062 -1.629 2.225
H 2.825 3.088 2.434
H -0.832 1.655 0.900
H -0.603 0.633 2.319
H -1.234 -1.207 -2.255
H -2.011 -0.330 -0.915
H -2.387 0.103 -2.600
H -0.619 2.604 -2.087
H 1.514 -3.096 0.707
H -0.186 -3.343 0.321
H 0.860 -2.448 -0.808

Saddle point (Å), 152 kJ/mol above the start
C 1.508 3.187 1.144
C 1.016 2.111 1.373
C 0.389 0.826 1.659
C 0.618 -0.239 0.597
S 1.566 -0.026 -0.738
N -0.302 0.748 -1.917
C -1.213 -0.248 -1.786
O -0.777 1.804 -1.133
C -0.316 -1.302 0.540
C -0.018 -2.693 0.073
F -1.239 -1.321 1.549
H 1.961 4.129 0.955
H -0.684 0.975 1.782
H 0.756 0.447 2.615
H -1.062 -1.053 -2.495
H -0.994 -0.785 -0.615
H -2.234 0.080 -1.609
H -0.032 2.416 -1.095
H 0.405 -3.261 0.901
H -0.935 -3.182 -0.251
H 0.693 -2.665 -0.746

Product (Å), 0 kJ/mol from the start
C 1.493 3.130 0.963
C 0.996 2.072 1.256
C 0.338 0.815 1.582
C 0.704 -0.343 0.679
S 1.943 -0.344 -0.355
N -0.647 1.049 -2.297
C -1.680 0.461 -2.751
O -0.952 1.757 -1.135
C -0.270 -1.499 0.766
C 0.307 -2.870 0.529
F -0.866 -1.484 2.031
H 1.948 4.058 0.718
H -0.744 0.948 1.543
H 0.564 0.521 2.611
H -1.547 -0.115 -3.654
H -1.069 -1.281 0.049
H -2.648 0.536 -2.266
H -0.109 2.152 -0.885
H 1.089 -3.077 1.257
H -0.482 -3.611 0.629
H 0.736 -2.928 -0.467

Bond lengths, start to saddle to product (Å; atoms in order): S5–N6 1.71, 2.34, 3.52; C7–H16 1.09, 1.31, 3.35; C9–H16 3.14, 1.44, 1.10


CC#[O+].[SiH3]C1C=CCC1 → C/C=[O+]/C1C=C([SiH3])CC1 (addition)

Start (Å)
C -1.694 0.137 -1.406
C -1.501 0.776 -0.249
C -0.486 0.091 0.625
C -0.198 -1.234 -0.137
C -0.822 -1.079 -1.543
Si -1.091 -0.203 2.395
H -2.390 0.451 -2.171
H -2.017 1.677 0.053
H 0.411 0.730 0.739
H -0.683 -2.063 0.376
H 0.863 -1.495 -0.169
H -1.387 -1.963 -1.831
H -0.075 -0.937 -2.332
H -2.266 -1.085 2.319
H -0.002 -0.855 3.148
H -1.428 1.092 3.013
C 2.858 0.852 -0.245
C 1.764 1.236 -1.100
O 0.995 1.569 -1.834
H 3.777 0.935 -0.829
H 2.870 1.532 0.607
H 2.683 -0.173 0.084

Saddle point (Å), 6 kJ/mol above the start
C -0.945 1.692 -1.260
C 0.193 1.636 -0.548
C 0.159 0.537 0.441
C -1.302 0.046 0.424
C -1.929 0.638 -0.853
Si 0.935 0.828 2.153
H -1.143 2.413 -2.039
H 1.045 2.287 -0.683
H 0.872 -0.297 0.040
H -1.808 0.450 1.301
H -1.393 -1.039 0.493
H -2.052 -0.099 -1.651
H -2.918 1.052 -0.667
H 0.931 -0.469 2.853
H 2.312 1.308 1.956
H 0.090 1.813 2.841
C 1.265 -2.538 -0.529
C 0.888 -1.308 -1.230
O 0.640 -0.744 -2.184
H 2.263 -2.392 -0.115
H 0.562 -2.706 0.284
H 1.254 -3.354 -1.249

Product (Å), -84 kJ/mol from the start
C -0.472 0.790 -1.207
C 0.377 1.250 -0.086
C -0.183 0.957 1.105
C -1.499 0.239 0.906
C -1.806 0.430 -0.588
Si 0.548 1.383 2.785
H -0.505 1.396 -2.105
H 1.317 1.762 -0.235
H 1.270 -0.929 -0.278
H -2.289 0.643 1.537
H -1.394 -0.812 1.186
H -2.279 -0.421 -1.072
H -2.460 1.289 -0.725
H 0.684 0.122 3.534
H 1.858 2.010 2.555
H -0.385 2.289 3.467
C 1.422 -2.479 -1.881
C 0.929 -1.246 -1.266
O 0.105 -0.531 -1.858
H 2.514 -2.451 -1.883
H 1.143 -3.315 -1.234
H 1.029 -2.619 -2.881

Changing bonds at start, saddle and product (Å; atoms numbered as listed): C3–H9 1.11, 1.17, 2.75; C1–O19 3.08, 3.05, 1.58; H9–C18 2.34, 1.62, 1.09